Calculated relative energies of isomers, eV (gas phase, electronic energies; best shapes found; ±0.02 eV)

isomer,energy
C[SiH2]NC(=S)SC,0.00
CSC1(S)C[SiH2]N1,1.21
CSC1([S-])C[SiH2][NH2+]1,2.07